Calculated relative energies of isomers, kJ/mol (gas phase, electronic energies; best shapes found; ±2 kJ/mol)

| isomer | energy |
|---|---|
| COP(=O)(CBr)OC | 0 |
| COP(O)(=CBr)OC | 173 |
| COP1(Br)(OC)CO1 | 189 |
| COP1(O)(CBr)CO1 | 201 |

---

| isomer | energy |
|---|---|
| CC(N)[SiH2]CC=O | 0 |
| NC1COCC[SiH2]1 | 10 |
| C=C(N)[SiH2]CCO | 25 |
| C=C[SiH2]C(N)CO | 51 |
| COCC[SiH2]C=N | 83 |